Calculated barriers (gas phase, no zero-point energy; from a machine-learned potential, ±0.03 eV)

Reactant: C/C(N)=C(\O)C(C)(N)F
Product: CC(=N)/C(O)=C(/C)N.F
Barrier: 1.05 eV

Reactant: C/C(N)=C(\O)C(C)(N)F
Product: CC(=N)/C(O)=C(\C)F.N
Barrier: 2.12 eV

Reactant: C/C(N)=C(\O)C(C)(N)F
Product: CC(=N)[C@@H](O)[C@@](C)(N)F
Barrier: 2.87 eV

Reactant: C/C(N)=C(\O)C(C)(N)F
Product: C[C@](N)(F)[C@H]1O[C@@]1(C)N
Barrier: 2.89 eV

Reactant: C/C(N)=C(\O)C(C)(N)F
Product: C.CC(=N)/C(O)=C(\N)F
Barrier: 3.46 eV